Ring closure (ring of 5): 12 computed examples (gas phase, electronic energies; closed-shell steps only; machine-learned potential)

(barrier, reaction energy; kcal/mol)
COc1ccc(C=[N+]=[N-])o1 | COC1=CC2N=NC=C2O1 | 33.4 ± 0.7 | 15.8 ± 0.7
C#COC(=C)C(=C)C | C=C(C)C1=[O+][C-]=CC1 | 45.8 ± 0.3 | 14.6 ± 0.3
C=NC1=COC(=C)BS1 | C=NC12C=[O+]C(=[BH-]S1)C2 | 86.2 ± 2.1 | 67.5 ± 2.1
C=C1CN1C(=C=O)/C=C\C | C/C=C\C1=C([O-])CC2=[N+]1C2 | 18.1 ± 0.7 | 3.5 ± 2.2
[N-]=[N+]=NC(=O)c1ccc(Br)o1 | Brc1ccc(-c2nnno2)o1 | 19.4 ± 0.8 | 15.0 ± 0.8
C=Cc1ccc(S(C)(=O)=O)o1 | CS(=O)(=O)C12C=CC(=CC1)O2 | 84.6 ± 0.8 | 70.5 ± 0.8
Cc1ccc(-c2ccc([N+](=O)[O-])o2)cc1 | Cc1ccc(C23C=CC(=[N+]([O-])O2)O3)cc1 | 78.5 ± 1.1 | 76.7 ± 1.1
C#CC(CCN)NS | [CH-]=C1[NH2+]CCC1NS | 43.2 ± 0.6 | 39.1 ± 0.6
[N-]=[N+]=Cc1ccc(F)o1 | FC1=CC2N=NC=C2O1 | 32.7 ± 0.6 | 17.4 ± 0.6
C=Cc1ccc(F)o1 | FC12C=CC(=CC1)O2 | 79.9 ± 0.6 | 66.5 ± 0.6
[N-]=[N+]=Nc1ccc(C2CC2)o1 | C1=C(C2CC2)OC2=NN=NC12 | 38.4 ± 0.8 | 20.1 ± 0.8
C=Cc1ccc(Br)o1 | BrC12C=CC(=CC1)O2 | 82.4 ± 0.6 | 70.1 ± 0.6